[1,5] shift of a group, calculated barrier and reaction energy (electronic energies, gas phase; closed-shell steps only)

(barrier, reaction energy; kJ/mol)
C=CC=C=C1CN1 → C1#CCNCC=C1: 178 ± 9, -35 ± 2
CC(O)=C=C1N=NCC1N → C=N/N=C1/C(=C(/C)O)C1N: 255 ± 3, 99 ± 3
CC/C(C)=C(C)\N=C\S → C=C(C)/C(C)=N\C(C)S: 285 ± 3, 5 ± 3
CC/N=C(\C#CF)SC → C=NC(=C=C(C)F)SC: 268 ± 3, -50 ± 3
C/C=C/[S+](C)O[B-](F)(F)F → CC(F)[CH-][S+](C)OB(F)F: 183 ± 3, 145 ± 3
N#CC1=C2C=NCC2(C=O)S1 → N#CC(=S)C1=CN2CC12C=O: 192 ± 3, 137 ± 3
NC1=CC=CCC1(F)Cl → NC1=C(Cl)CC(F)C=C1: 229 ± 3, 5 ± 3
C=C(N)/C(F)=C(/OO)SS → N/C(CS)=C(\F)C(=S)OO: 141 ± 3, -74 ± 3
CC1=C[C@@H](O[C@H](C)O)C(F)=C1 → CC1=C[C@](F)(O[C@H](C)O)C=C1: 207 ± 3, -29 ± 3
C=C1CC(O)(F)C=C1Cl → OCC1=C(Cl)C=C(F)C1: 373 ± 3, 52 ± 3